Calculated reactions, lowest barriers found (electronic energies, gas phase; products apart; from a machine-learned potential, ±2 kJ/mol)

**CNC(CN)C(=O)S**
  CNC(CN)C(O)=S   activation energy 133 kJ/mol, reaction energy +2 kJ/mol
  C=N.CN/C=C(\O)S   activation energy 196 kJ/mol, reaction energy +152 kJ/mol
  C/[NH+]=C(/CN)C(=O)[S-].[H][H]   activation energy 241 kJ/mol, reaction energy +124 kJ/mol
  C=C(NC)C(=O)S.N   activation energy 242 kJ/mol, reaction energy +24 kJ/mol
  CN1[C@H](CN)[C@@]1(O)S   activation energy 275 kJ/mol, reaction energy +107 kJ/mol
  CNCCN.O=C=S   activation energy 311 kJ/mol, reaction energy -24 kJ/mol